Ring closure (ring of 4), calculated (electronic energies, gas phase; closed-shell steps only)

(reaction energy, barrier; kcal/mol)
C[CH+]CCCl>>CC1CC[Cl+]1  -6 ± 1  1 ± 1
C[CH+]CCO>>CC1CC[OH+]1  -12 ± 1  2 ± 1
CC[C+](C)CC(C)=O>>CCC1(C)CC(C)=[O+]1  -10 ± 1  3 ± 1
CC(=O)C[C+](C)CC(=O)O>>CC(=O)CC1(C)CC(=[OH+])O1  -8 ± 1  6 ± 1
CC1CCOC(=C=O)C1=O>>CC1CCOC2=C1OC2=O  13 ± 1  16 ± 1
CBC(=O)C(F)=C=S>>CBC1=C(F)C(=S)O1  6 ± 1  20 ± 1
C=CC=C=C1CC1>>C1=CC(=C2CC2)C1  0 ± 1  38 ± 1
CC(=O)/C(=C/O)C(C)C>>CC1=C(C(C)C)C(O)O1  22 ± 1  41 ± 1
C=C1CCC=C1/N=C/F>>C=C1CC[C@@H]2C1=N[C@H]2F  23 ± 1  43 ± 1
C=N/C(=C\NC)C(O)F>>CN[C@@H]1CN=C1[C@H](O)F  9 ± 1  52 ± 1
C#CN=C=C=S>>S=C=C1C=C=N1  68 ± 2  71 ± 2
O=C(O)c1cncs1>>OC1=C2SC=NC2O1  70 ± 1  74 ± 1